Calculated barriers (electronic energies, gas phase; machine-learned potential)

CCC1=C(O)CC=C1S

| product | barrier (kJ/mol) | kind |
|---|---|---|
| CCC1=C(S)CC=C1O | 142 ± 3 | [1,5] hydrogen shift |
| CCC1=C(S)C=CC1O | 153 ± 3 | [1,5] hydrogen shift |
| CCC1C(=O)CC=C1S | 277 ± 3 |  |
| C/C=C(/S)C(=C=O)CC | 362 ± 3 |  |


CN/C(=N\OC)OC=N

| product | barrier (kJ/mol) | kind |
|---|---|---|
| C#N.CNC(=O)NOC | 92 ± 3 | loss of hydrogen cyanide |


N=CC1(CO)CC1

| product | barrier (kJ/mol) | kind |
|---|---|---|
| C=O.NC=C1CC1 | 187 ± 2 | loss of formaldehyde |
| NC1OCC12CC2 | 242 ± 2 |  |
| C=C/C(=C\N)CO | 280 ± 9 |  |
| CCC(=C=N)CO | 282 ± 9 |  |
| CC/C(C=N)=C/O | 283 ± 9 |  |
| C=C(C=N)CCO | 303 ± 2 |  |
| CCC1(C=N)CO1 | 311 ± 2 |  |
| C#N.OCC1CC1 | 440 ± 2 | loss of hydrogen cyanide |